Loss of acetaldehyde, calculated barrier and reaction energy (gas phase, no zero-point energy; products apart; closed-shell steps only)

barrier, reaction energy in kcal/mol
- CCON=C=C1CNNC1 → CC=O.N#CC1CNNC1: 18.9 ± 0.8, -52.9 ± 0.7
- CC[C@@H](C=N)[C@@H](C)O → CC/C=C/N.CC=O: 33.2 ± 0.6, 17.1 ± 0.6
- CCONC(F)=S → CC=O.N=C(F)S: 39.5 ± 0.5, -23.8 ± 0.5
- C=C([C@H](O)F)[C@@H](O)OCC → C/C(=C/O)C(O)F.CC=O: 48.0 ± 0.7, 6.5 ± 0.7
- C=CC1(OCC)CCC1 → CC=C1CCC1.CC=O: 48.3 ± 0.4, 6.7 ± 0.4
- C=C(C)[Si@@H](CC)[C@H](C)O → CC=O.CC[SiH]=C(C)C: 50.4 ± 0.6, 35.2 ± 0.6
- C=C(C)OC(C)F → C=C(C)F.CC=O: 76.9 ± 0.5, 15.7 ± 0.5
- CC[C@@H](C=N)[C@@H](C)O → CC=O.CCCC=N: 88.1 ± 0.6, 15.2 ± 0.6
- CC[C@@](F)(CC=O)[C@H](C)O → CC=O.CCC(F)CC=O: 96.4 ± 0.7, 17.1 ± 0.7
- CCOC(=O)C(CC)C(C)C → CC=O.CCC([C]O)C(C)C: 106.6 ± 0.4, 85.7 ± 0.4